Lowest calculated barriers found (gas phase, electronic energies; reactants and products apart; closed-shell steps only; ±0.04 eV)

Reactions of CC1(F)OOO1.C[C@]1(O)O[C@@H]1Br

| product | reaction energy (eV) | barrier (eV) | kind |
|---|---|---|---|
| CC(=O)OOC(Br)OC(C)=O.F | -4.72 | 1.42 |  |
| CC(=O)F.C[C@]1(O)O[C@H](Br)[O+]1[O-] | -1.72 | 1.62 |  |

---

Reactions of COC[NH+]1CC1c1ccncc1

| product | reaction energy (eV) | barrier (eV) | kind |
|---|---|---|---|
| COC/[NH+]=C(/C)c1ccncc1 | -0.94 | 2.32 |  |
| C=[N+](COC)Cc1ccncc1 | -0.36 | 3.01 |  |

---

Reactions of C[C@H]1S[C@@H]2CCC[C@H]1C2

| product | reaction energy (eV) | barrier (eV) | kind |
|---|---|---|---|
| C=C[C@H]1CCC[C@@H](S)C1 | +0.82 | 3.08 |  |